Calculated start, saddle point and product (electronic energies, gas phase; from a machine-learned potential, ±6 kJ/mol)

N#CC/C=C/c1cccc(F)c1 → Fc1cccc(C2C=CC=N2)c1

Reactant (Å):
C -1.074 1.506 -0.017
C -2.452 1.672 0.065
C -3.287 0.574 0.216
C -2.701 -0.679 0.285
C -1.340 -0.875 0.205
C -0.501 0.234 0.047
C 0.958 0.116 -0.053
C 1.655 -1.022 -0.102
F -3.495 -1.753 0.437
C 3.152 -1.105 -0.212
C 3.806 0.202 -0.258
N 4.306 1.243 -0.299
H -0.433 2.368 -0.135
H -2.879 2.664 0.008
H -4.360 0.670 0.284
H -0.955 -1.882 0.272
H 1.497 1.057 -0.098
H 1.156 -1.982 -0.072
H 3.434 -1.654 -1.112
H 3.563 -1.661 0.631

Transition state (Å), 316 kJ/mol above it:
C -1.123 1.437 -0.216
C -2.503 1.585 -0.167
C -3.315 0.515 0.195
C -2.703 -0.690 0.502
C -1.338 -0.869 0.454
C -0.521 0.208 0.083
C 0.926 0.097 0.008
C 1.632 -1.070 -0.016
F -3.474 -1.725 0.871
C 3.044 -1.134 -0.008
C 3.841 0.055 -0.195
N 4.282 1.163 -0.008
H -0.499 2.274 -0.496
H -2.952 2.537 -0.410
H -4.389 0.601 0.248
H -0.927 -1.830 0.728
H 1.477 1.029 -0.069
H 1.112 -2.020 -0.033
H 3.913 -0.397 -1.292
H 3.568 -2.075 -0.087

Product (Å), at +19 kJ/mol:
C -0.831 1.553 -0.420
C -2.077 1.859 0.109
C -2.803 0.903 0.812
C -2.241 -0.348 0.969
C -1.000 -0.682 0.455
C -0.286 0.280 -0.254
C 1.087 -0.014 -0.812
C 1.471 -1.459 -0.914
F -2.925 -1.288 1.646
C 2.617 -1.626 -0.234
C 2.963 -0.310 0.314
N 2.126 0.619 0.017
H -0.268 2.305 -0.955
H -2.492 2.848 -0.027
H -3.778 1.110 1.226
H -0.609 -1.677 0.614
H 1.160 0.451 -1.802
H 0.916 -2.205 -1.459
H 3.836 -0.098 0.919
H 3.185 -2.533 -0.110

Changing bonds at start, saddle and product (Å; atoms numbered as listed): C10–H19 1.09, 1.72, 2.27; C7–N12 3.54, 3.52, 1.47; C11–H19 2.08, 1.19, 1.08


CCS[C@@H]1/C(=C/Cl)N[C@@H]1C → CC[S+]1C=C([CH-]Cl)NC1C ([1,2] shift of a group)

Reactant (Å):
C -0.216 -1.057 3.406
C 0.471 -0.901 2.060
S -0.774 -0.544 0.797
C 0.290 -0.468 -0.642
C 0.971 0.829 -1.037
C 1.606 1.798 -0.386
Cl 2.118 3.220 -1.228
N 0.598 0.678 -2.375
C -0.406 -0.359 -2.035
C -1.833 0.142 -2.017
H -0.754 -0.148 3.673
H -0.927 -1.881 3.384
H 0.520 -1.259 4.182
H 0.998 -1.815 1.783
H 1.192 -0.085 2.089
H 0.990 -1.303 -0.610
H 1.806 1.779 0.671
H 0.346 1.491 -2.921
H -0.311 -1.251 -2.652
H -2.145 0.407 -3.028
H -2.509 -0.627 -1.645
H -1.924 1.023 -1.384

Transition state (Å), 204 kJ/mol above it:
C -1.111 -0.054 3.380
C 0.057 -0.202 2.419
S -0.551 -0.773 0.796
C 0.929 -0.917 -0.115
C 1.425 0.120 -0.989
C 2.721 0.342 -1.292
Cl 3.226 1.482 -2.481
N 0.360 0.792 -1.649
C -0.466 -0.171 -2.128
C -1.912 0.078 -2.340
H -1.813 0.700 3.027
H -1.649 -0.996 3.484
H -0.756 0.247 4.364
H 0.772 -0.939 2.785
H 0.579 0.745 2.285
H 1.677 -1.559 0.346
H 3.521 -0.198 -0.814
H -0.084 1.528 -1.117
H 0.033 -0.965 -2.664
H -2.073 0.594 -3.291
H -2.451 -0.865 -2.381
H -2.330 0.685 -1.538

Product (Å), at +111 kJ/mol:
C -1.624 -0.303 2.326
C -0.260 -0.199 1.666
S -0.086 -1.368 0.240
C 1.475 -1.404 -0.370
C 1.798 -0.163 -1.028
C 3.019 0.361 -1.239
Cl 3.233 1.801 -2.181
N 0.620 0.497 -1.465
C -0.566 -0.254 -1.174
C -1.786 0.614 -0.988
H -2.425 0.001 1.655
H -1.820 -1.327 2.641
H -1.669 0.334 3.208
H 0.538 -0.514 2.336
H -0.021 0.806 1.315
H 2.184 -2.118 0.007
H 3.924 -0.074 -0.856
H 0.578 1.468 -1.188
H -0.731 -1.003 -1.950
H -1.949 1.181 -1.904
H -2.670 0.010 -0.799
H -1.657 1.321 -0.170

Bond lengths, start to saddle to product (Å; atoms in order): C4–C9 1.56, 2.56, 2.48; S3–C9 2.86, 2.99, 1.86